Calculated relative energies of isomers, kJ/mol (electronic energies, gas phase; best shapes found)

isomer,energy
C=C(Cl)/C(O)=C(\C)Cl,0
CC(Cl)CC(Cl)=C=O,6 ± 2
CC1(Cl)CC(Cl)=C1O,12 ± 2

---

isomer,energy
CC(C)C(O)CC=N,0
CC(C)C(C=N)CO,15 ± 2
CC(C)/C(=C/N)CO,25 ± 2
CC(C)[C@@H]1CO[C@H]1N,49 ± 2

---

isomer,energy
C=C1CC(=O)/C(=C/C)NO1,0
C=C=CC(=O)/C(=C/C)NO,98 ± 3
C=C1C=C([O-])/C(=C/C)[NH+]1O,118 ± 3

---

isomer,energy
N=C=CC1NCC1=O,0
N=C=C=CC(=O)CN,15 ± 2
NC#CC1NCC1=O,52 ± 2
NC#C[C]NCC=O,139 ± 2
N=C=C1[C@@H]2NC[C@]12O,159 ± 2
NC1=[C-]C2C(=O)C[NH+]12,243 ± 2

---

isomer,energy
C=C1NC(S)C(=C(C)C)O1,0
C#CNC(S)C(=O)C(C)C,110 ± 3
C#CN[C@@H]1S[C@@]1(O)C(C)C,134 ± 3
C#CNC(S)C(O)=C(C)C,148 ± 3
CC1(C)C=[C-][NH2+]C(S)C1=O,203 ± 3

---

isomer,energy
C=CC(C)(CC)OC,0
C=CCC(CC)OC,9 ± 1
CC[C@@]1(OC)C[C@H]1C,24 ± 1